Calculated reactions, lowest barriers found (gas phase, no zero-point energy; relative to the pair in contact; products in contact)

{
  "reactant": "C=C[O-].CC(=O)C#N",
  "reactions_kj_mol": [
    {
      "product": "C=C([O-])C#N.C=CO",
      "reaction_energy": -41,
      "barrier": 2,
      "error": 2,
      "type": "hydrogen transfer between molecules"
    }
  ]
}

{
  "reactant": "CC(=O)C#N.[Br-]",
  "reactions_kj_mol": [
    {
      "product": "CC(=O)Br.[C-]#N",
      "reaction_energy": 115,
      "barrier": 128,
      "error": 2,
      "type": "substitution at carbon"
    },
    {
      "product": "C=C([O-])C(=N)Br",
      "reaction_energy": 137,
      "barrier": 261,
      "error": 2,
      "type": "addition"
    }
  ]
}

{
  "reactant": "C=C[O-].CN(C)CC=O",
  "reactions_kj_mol": [
    {
      "product": "C=CO.CN(C)/C=C/[O-]",
      "reaction_energy": 28,
      "barrier": 56,
      "error": 3,
      "type": "hydrogen transfer between molecules"
    },
    {
      "product": "CC=O.CN(C)/C=C/[O-]",
      "reaction_energy": -5,
      "barrier": 80,
      "error": 3,
      "type": "hydrogen transfer between molecules"
    }
  ]
}

{
  "reactant": "CC(=O)CN.[F-]",
  "reactions_kj_mol": [
    {
      "product": "C=C([O-])CN.F",
      "reaction_energy": 20,
      "barrier": 29,
      "error": 2,
      "type": "hydrogen transfer between molecules"
    },
    {
      "product": "C/C([O-])=C/N.F",
      "reaction_energy": 26,
      "barrier": 34,
      "error": 2,
      "type": "hydrogen transfer between molecules"
    },
    {
      "product": "CC([O-])(F)CN",
      "reaction_energy": 16,
      "barrier": 49,
      "error": 2,
      "type": "addition"
    },
    {
      "product": "C[C-]=O.NCF",
      "reaction_energy": 213,
      "barrier": 297,
      "error": 2,
      "type": "substitution at carbon"
    },
    {
      "product": "CC(N)([O-])CF",
      "reaction_energy": 87,
      "barrier": 302,
      "error": 2
    }
  ]
}

{
  "reactant": "C=[N+]([O-])[O-].ClC/C=C/Cc1ccccc1",
  "reactions_kj_mol": [
    {
      "product": "C=CC(Cc1ccccc1)C[N+](=O)[O-].[Cl-]",
      "reaction_energy": -167,
      "barrier": 59,
      "error": 4
    }
  ]
}

{
  "reactant": "COC(C)=O.[OH-]",
  "reactions_kj_mol": [
    {
      "product": "COC(C)([O-])O",
      "reaction_energy": -60,
      "barrier": 4,
      "error": 1,
      "type": "addition"
    },
    {
      "product": "O.[CH2-]OC(C)=O",
      "reaction_energy": 32,
      "barrier": 38,
      "error": 1,
      "type": "hydrogen transfer between molecules"
    },
    {
      "product": "CC(=O)[O-].CO",
      "reaction_energy": -174,
      "barrier": 49,
      "error": 1,
      "type": "substitution at carbon"
    }
  ]
}

{
  "reactant": "C#CCC=O.C[C+](C)C",
  "reactions_kj_mol": [
    {
      "product": "C#CC/C=[O+]\\CC(C)C",
      "reaction_energy": 0,
      "barrier": 82,
      "error": 2,
      "type": "addition"
    }
  ]
}

{
  "reactant": "CS(=O)CC=O.[Cl-]",
  "reactions_kj_mol": [
    {
      "product": "CS(=O)C([O-])CCl",
      "reaction_energy": 94,
      "barrier": 125,
      "error": 2
    },
    {
      "product": "CCl.O=CCS[O-]",
      "reaction_energy": 96,
      "barrier": 156,
      "error": 2,
      "type": "substitution at carbon"
    },
    {
      "product": "C/S([O-])=C\\C(O)Cl",
      "reaction_energy": 149,
      "barrier": 224,
      "error": 2,
      "type": "addition"
    }
  ]
}